Calculated reactions, lowest barriers found (gas phase, no zero-point energy; reactants and products apart; closed-shell steps only; from a machine-learned potential)

reaction, barrier, reaction energy (eV)
CC1COC(=N)C1>>CC(CO)CC#N,2.93 ± 0.02,0.13 ± 0.02
CC1COC(=N)C1>>CC1C=C(N)OC1,3.27 ± 0.02,0.47 ± 0.02
CC1COC(=N)C1>>C=C(C)CC(=N)O,3.65 ± 0.02,0.24 ± 0.02
CC1COC(=N)C1>>CC(C=C=N)CO,3.77 ± 0.02,1.32 ± 0.02
CC1COC(=N)C1>>CC(C=O)CC=N,3.89 ± 0.02,0.62 ± 0.02
CC1COC(=N)C1>>CC(C)COC#N,4.45 ± 0.02,0.84 ± 0.02
C#CC(=C)C(N)N>>C=C=C=C.N=CN,2.22 ± 0.02,0.85 ± 0.02
C#CC(=C)C(N)N>>C#CC(=C)C=N.N,2.39 ± 0.02,0.53 ± 0.02
C#CC(=C)C(N)N>>C=C1NC(N)C1=C,2.96 ± 0.09,-0.39 ± 0.02
C#CC(=C)C(N)N>>CC1=C=CNC1N,3.68 ± 0.02,0.86 ± 0.02
CC[C@@]1(N)COC[C@]1(C)F>>CCC1=COCC1(C)F.N,3.18 ± 0.03,0.47 ± 0.03
CC[C@@]1(N)COC[C@]1(C)F>>CCC(=N)COCC(C)F,4.31 ± 0.03,0.58 ± 0.03
CC[C@@]1(N)COC[C@]1(C)F>>CCC(=N)C(C)(F)COC,4.44 ± 0.03,0.58 ± 0.03
C=NC(C)OC/N=C(/C)Cl>>C=NC(C)=O.C=NC(C)Cl,2.00 ± 0.03,0.26 ± 0.03
C=NC(C)OC/N=C(/C)Cl>>C/C(Cl)=N/C=O.C/C=N\C,2.24 ± 0.03,0.27 ± 0.03
CCC1=CCN(O)C1>>CCC1=CCN=C1.O,2.37 ± 0.02,-1.41 ± 0.02
CCC1=CCN(O)C1>>CCC12CCN(C1)O2,3.47 ± 0.09,0.54 ± 0.03
CCC1=CCN(O)C1>>CC[C@@H]1CN2C[C@H]1O2,3.80 ± 0.03,0.76 ± 0.02
CC1=C(Cl)[C@@]2(C)C[C@@H]12>>CC1=CCC(C)=C1Cl,1.30 ± 0.09,-1.93 ± 0.02
CC1=C(Cl)[C@@]2(C)C[C@@H]12>>C=C1C(C)=C(Cl)C1C,2.77 ± 0.09,-0.80 ± 0.02
CC1=C(Cl)[C@@]2(C)C[C@@H]12>>C=C1CCC(C)=C1Cl,2.88 ± 0.03,-1.85 ± 0.02
CC(=S)/C(C)=N/S>>C=C1SC1(C)NS,1.93 ± 0.02,0.73 ± 0.02
CC(=S)/C(C)=N/S>>C=C(S)/C(C)=N/S,2.63 ± 0.02,0.20 ± 0.02
C/N=C/SN.NCC(O)(F)F>>C/N=C/SN.F.NCC(=O)F,0.71 ± 0.03,0.30 ± 0.03